Loss of methane, calculated reaction energy (electronic energies, gas phase; products apart; closed-shell steps only; ±0.6 kcal/mol)

(reaction energy; kcal/mol)
CN(N)CC(C)(O)N[SiH3] → C.CN(N)C/C(O)=N/[SiH3]: +16
CN(N)CC(C)(O)N[SiH3] → C.CC1(O)CN(N)[SiH2]N1: -17
C=C1C[C@]1(C)[C@@H](C)O → C.C=C1CC1(C)C=O: +10
C[C@@H](/C=C/N)[C@H](C)S → C.CC(C=S)/C=C/N: +20
CN/C(=C/N)C(C)C → C.C/C=C(/C=N)NC: +13
C/C=C(\CC)PC[SiH3] → C.C=CC(=C)PC[SiH3]: +20